Lowest calculated barriers found (gas phase, electronic energies; reactants and products apart)

# C=C/C=C\OC.CS(=O)CC=O
  C=CC(COC)O/C=C/S(C)=O   barrier 44.5 ± 0.8 kcal/mol   energy change -2.7 ± 0.8 kcal/mol  (addition)
  C=CCC(OC)O[S+]([CH2-])CC=O   barrier 55.3 ± 0.8 kcal/mol   energy change +10.5 ± 0.8 kcal/mol  (addition)
  CO/C=C\CCO[S+](C)/C=C/[O-]   barrier 55.7 ± 0.8 kcal/mol   energy change +2.2 ± 0.8 kcal/mol  (addition)
# C=C/C=C\OC.CC(=O)C(N)=O
  CO[C@H]1C=CCO[C@@]1(C)C(N)=O   barrier 30.1 ± 0.8 kcal/mol   energy change -18.6 ± 0.9 kcal/mol  ([4+2] cycloaddition)
# C=C/C=C/OC.CCC=O
  CC[C@H]1OCC=C[C@H]1OC   barrier 33.7 ± 0.4 kcal/mol   energy change -17.8 ± 0.4 kcal/mol  ([4+2] cycloaddition)
  COC/C=C\CCCC=O   barrier 66.4 ± 0.4 kcal/mol   energy change -14.2 ± 0.4 kcal/mol  (addition)
# C=C/C=C/OC.CC(=O)C(C)=O
  C=C(OC(C)/C=C/OC)C(C)=O   barrier 36.1 ± 0.5 kcal/mol   energy change -0.8 ± 0.5 kcal/mol  (addition)
  C/C=C\C(CC(=O)C(C)=O)OC   barrier 47.1 ± 0.5 kcal/mol   energy change -17.3 ± 0.5 kcal/mol  (addition)
  CO/C=C/CCCC(=O)C(C)=O   barrier 77.6 ± 0.7 kcal/mol   energy change -17.2 ± 0.5 kcal/mol  (addition)
# C=CC(=C)OC.CC(=O)C(C)=O
  COC1=CCOC(C)(C(C)=O)C1   barrier 21.2 ± 0.5 kcal/mol   energy change -23.1 ± 0.5 kcal/mol  ([4+2] cycloaddition)
  CO/C(C)=C/CCC(=O)C(C)=O   barrier 46.4 ± 0.5 kcal/mol   energy change -20.8 ± 0.5 kcal/mol  (addition)
# C=CC(=C)OC.CC#CCC=O
  COC1=CCC(C)=C(CC=O)C1   barrier 28.8 ± 0.5 kcal/mol   energy change -57.1 ± 0.5 kcal/mol  ([4+2] cycloaddition)
  CC#CCC(=O)C/C=C(\C)OC   barrier 40.3 ± 0.5 kcal/mol   energy change -24.8 ± 0.5 kcal/mol  (addition)
  C=C(CCO/C=C\C#CC)OC   barrier 40.8 ± 0.5 kcal/mol   energy change -6.6 ± 0.5 kcal/mol  (addition)
  C=C=C(CC=O)C(C)(C=C)OC   barrier 44.2 ± 0.5 kcal/mol   energy change -15.9 ± 0.5 kcal/mol  (addition)
# C=CC(=C)OC.O=CCC(F)F
  C=C(OC)C(C)O/C=C/C(F)F   barrier 41.9 ± 0.8 kcal/mol   energy change -5.8 ± 0.8 kcal/mol  (addition)
  C=CC(C)(OC)C(F)(F)CC=O   barrier 79.0 ± 2.2 kcal/mol   energy change -18.8 ± 0.8 kcal/mol  (addition)
# C=CC(=C)OC.CC=O
  COC1=CCC(C)OC1   barrier 31.5 ± 0.4 kcal/mol   energy change -22.2 ± 0.4 kcal/mol  ([4+2] cycloaddition)
  C=COC(C)(C=C)OC   barrier 39.8 ± 0.4 kcal/mol   energy change -5.4 ± 0.4 kcal/mol  (addition)
  C/C=C(\CC(C)=O)OC   barrier 40.0 ± 0.4 kcal/mol   energy change -27.3 ± 0.4 kcal/mol  (addition)
  C=COC(C)C(=C)OC   barrier 40.3 ± 0.4 kcal/mol   energy change -5.8 ± 0.4 kcal/mol  (addition)
  CO/C(C)=C/CC(C)=O   barrier 41.1 ± 0.4 kcal/mol   energy change -27.8 ± 0.4 kcal/mol  (addition)
  C=COCCC(=C)OC   barrier 43.9 ± 0.4 kcal/mol   energy change -4.9 ± 0.4 kcal/mol  (addition)
  C=COCC(C=C)OC   barrier 54.6 ± 0.4 kcal/mol   energy change +3.0 ± 0.4 kcal/mol  (addition)
  C=C=C(COCC)OC   barrier 62.4 ± 0.4 kcal/mol   energy change +15.2 ± 0.4 kcal/mol  (addition)
  C=CC(=O)CC(C)OC   barrier 66.9 ± 0.4 kcal/mol   energy change -22.2 ± 0.4 kcal/mol
# C=CC(=C)OC.C=CCC(C)=O
  COC1=CCCC(CC(C)=O)C1   barrier 28.4 ± 0.5 kcal/mol   energy change -45.4 ± 0.5 kcal/mol  ([4+2] cycloaddition)
  C=CCC(=C)OC(C)C(=C)OC   barrier 41.8 ± 0.5 kcal/mol   energy change -3.9 ± 0.5 kcal/mol  (addition)
# C=CC(=C)OC.CC(=O)c1cccs1
  CO/C(C)=C/CCC(=O)c1cccs1   barrier 50.1 ± 2.2 kcal/mol   energy change -21.5 ± 1.0 kcal/mol  (addition)
# C=CN(C)C.O=CCOC(F)(F)F
  CC(O/C=C/OC(F)(F)F)N(C)C   barrier 24.2 ± 0.9 kcal/mol   energy change -8.4 ± 0.9 kcal/mol  (addition)
  CN(C)C(CC=O)COC(F)(F)F   barrier 43.4 ± 0.9 kcal/mol   energy change -22.7 ± 0.9 kcal/mol
  CN(C)CCO/C=C\OC(F)(F)F   barrier 49.7 ± 0.9 kcal/mol   energy change -0.2 ± 0.9 kcal/mol  (addition)
  CN(C)C(CCC=O)OC(F)(F)F   barrier 55.5 ± 0.9 kcal/mol   energy change -30.5 ± 0.9 kcal/mol
  CN(C)/C=C/C(F)(F)OCC=O.F   barrier 74.9 ± 0.9 kcal/mol   energy change -6.1 ± 0.9 kcal/mol
# C=CN(C)C.COCCC=O
  COC/C=C/OC(C)N(C)C   barrier 30.9 ± 0.8 kcal/mol   energy change -7.6 ± 0.8 kcal/mol  (addition)
  CCC(OCCC=O)N(C)C   barrier 74.5 ± 0.8 kcal/mol   energy change -27.0 ± 0.8 kcal/mol